Computed reactions and barriers (gas phase, electronic energies; relative to separate molecules; closed-shell steps only; machine-learned potential)

reactant: CCC1=C(C([CH3:1])=[NH:2])CCN1C
product: CCC1=C(C(=[CH2:1])[NH2:2])CCN1C
bonds: broken C1–H3; formed N2–H3
barrier: 61.4 ± 0.8 kcal/mol
reaction energy: 4.1 ± 0.8 kcal/mol

reactant: CC[C:1]1=[C:2](C(C)=[NH:3])CCN1C
product: CC[C@H:1]1N(C)CC[C@@:2]12C(C)=[N:3]2
bonds: broken N3–H4; formed C1–H4, C2–N3
barrier: 96.3 ± 0.8 kcal/mol
reaction energy: 26.9 ± 0.8 kcal/mol


reactant: S=C=C1[O:1][CH2:2][C@H:3]2N[C@@H:4]12
product: [S+]#C/C([O-:1])=[CH:4]/N[CH:3]=[CH2:2]
bonds: broken O1–C2, C3–C4
barrier: 43.7 ± 0.6 kcal/mol
reaction energy: 0.0 ± 0.6 kcal/mol

reactant: C1[C@H]2N[C@H]2[C:3](=[C:2]=[S:1])[O:4]1
product: C1[C@H]2N[C@H]2[C:3]2=[C:2]([S:1]2)[O:4]1
bonds: broken C3–O4; formed S1–C3, C2–O4
barrier: 59.0 ± 2.1 kcal/mol
reaction energy: 34.0 ± 0.6 kcal/mol

reactant: S=C=C1OC[C@H:1]2[NH:2][C@@H:3]12
product: S=C=C1OC[CH2:1][N:2]=[CH:3]1
bonds: broken C1–C3, N2–H4; formed C1–H4
barrier: 68.8 ± 0.6 kcal/mol
reaction energy: -15.8 ± 0.6 kcal/mol

reactant: S=C=C1O[CH2:1][C@@H:2]2[C@H]1[NH:3]2
product: S=C=C1O[CH:1]=[CH:2]C1[NH2:3]
bonds: broken C1–H4, C2–N3; formed N3–H4
barrier: 73.0 ± 0.6 kcal/mol
reaction energy: -12.2 ± 0.6 kcal/mol

reactant: S=[C:1]=[C:2]1OC[C@@H]2[C@H]1[NH:3]2
product: S=[CH:1][C@:2]12OC[C@@H]3[C@H]1[N:3]32
bonds: broken N3–H4; formed C1–H4, C2–N3
barrier: 81.8 ± 0.6 kcal/mol
reaction energy: 6.7 ± 0.6 kcal/mol


reactant: CSC(S)C[OH:3].N=C1[CH:1]=[C:2]1N=O
product: CS[C@@H](S)C[O:3][C@:2]1(N=O)C(=N)[CH2:1]1
bonds: broken O3–H4; formed C1–H4, C2–O3
barrier: 30.2 ± 0.8 kcal/mol
reaction energy: -32.8 ± 0.8 kcal/mol

reactant: O=NC1=[CH:2]C1=[NH:1].OCC(S)S[CH3:3]
product: O=NC1=C([NH2:1])[C@@H:2]1[CH2:3]S[C@@H](S)CO
bonds: broken C3–H4; formed N1–H4, C2–C3
barrier: 50.2 ± 2.2 kcal/mol
reaction energy: -33.9 ± 0.8 kcal/mol


reactant: C[C@@:1]1(CN)N[C@@H:2]1CN
product: C/[C:1](CN)=[NH+]/[CH-:2]CN
bonds: broken C1–C2
barrier: 48.5 ± 0.6 kcal/mol
reaction energy: 22.0 ± 0.6 kcal/mol

reactant: C[C@@:1]1(CN)N[C@@H:2]1CN
product: C/[C:1](CN)=[NH+]\[CH-:2]CN
bonds: broken C1–C2
barrier: 65.1 ± 2.1 kcal/mol
reaction energy: 19.2 ± 0.6 kcal/mol

reactant: NC[C@@H]1[C@@:2](CN)([CH3:1])[NH:3]1
product: NCC([C:2](CN)=[CH2:1])[NH2:3]
bonds: broken C1–H4, C2–N3; formed N3–H4
barrier: 71.0 ± 0.6 kcal/mol
reaction energy: -6.8 ± 0.6 kcal/mol

reactant: C[C@@:1]1(CN)[NH:2][C@@H:3]1CN
product: C/[C:1](CN)=[N:2]/[CH2:3]CN
bonds: broken C1–C3, N2–H4; formed C3–H4
barrier: 72.1 ± 0.6 kcal/mol
reaction energy: -8.0 ± 0.6 kcal/mol

reactant: C[C@@]1(CN)[NH:1][C@@H:2]1[CH2:3]N
product: CC(CN)([NH2:1])/[CH:2]=[CH:3]\N
bonds: broken N1–C2, C3–H4; formed N1–H4
barrier: 77.3 ± 0.6 kcal/mol
reaction energy: -13.6 ± 0.6 kcal/mol


reactant: CC(=O)[OH:3].CP(C)[CH:2]1O[CH2:1]1
product: CC(=O)[O:3][CH2:1]O[CH2:2]P(C)C
bonds: broken C1–C2, O3–H4; formed C1–O3, C2–H4
barrier: 66.0 ± 0.7 kcal/mol
reaction energy: -20.2 ± 0.7 kcal/mol

reactant: CP(C)[CH:2]1O[CH2:1]1.C[C:3](O)=[O:4]
product: CP(C)[C@@H:2]1O[CH2:1][C@:3](C)(O)[O:4]1
bonds: broken C1–C2; formed C1–C3, C2–O4
barrier: 80.1 ± 0.7 kcal/mol
reaction energy: -15.8 ± 0.7 kcal/mol


reactant: C[NH:4]C.OB([CH:2]1C[O:1]1)[OH:3]
product: C[NH+:4](C)[CH:2](C[OH:1])B(O)[O-:3]
bonds: broken O1–C2, O3–H5; formed O1–H5, C2–N4
barrier: 17.0 ± 0.7 kcal/mol
reaction energy: -10.9 ± 0.7 kcal/mol


reactant: COc1c[cH:2]c(C2CO2)c[cH:1]1.O[BH2:3]
product: COC1=C[CH2:2]C([C@@H]2CO2)=C[C@H:1]1[BH:3]O
bonds: broken B3–H4; formed C1–B3, C2–H4
barrier: 43.6 ± 0.9 kcal/mol
reaction energy: -3.4 ± 0.9 kcal/mol

reactant: B[OH:3].COc1ccc(C2[O:1][CH2:2]2)cc1
product: B[O:3][CH2:2]C(c1ccc(OC)cc1)[OH:1]
bonds: broken O1–C2, O3–H4; formed O1–H4, C2–O3
barrier: 53.1 ± 0.9 kcal/mol
reaction energy: -25.8 ± 0.9 kcal/mol

reactant: B[OH:3].CO[c:2]1cc[c:1](C2CO2)cc1
product: B[O:3][C@@:2]1(OC)C=C[C@H:1]([C@H]2CO2)C=C1
bonds: broken O3–H4; formed C1–H4, C2–O3
barrier: 62.3 ± 0.9 kcal/mol
reaction energy: 20.6 ± 0.9 kcal/mol

reactant: B[OH:3].CO[c:1]1ccc(C2CO2)c[cH:2]1
product: B[O:3][C@H:2]1C=C([C@H]2CO2)C=C[C@@H:1]1OC
bonds: broken O3–H4; formed C1–H4, C2–O3
barrier: 72.6 ± 0.9 kcal/mol
reaction energy: 24.1 ± 0.9 kcal/mol


reactant: C1OCC1[BH2:1].ClC#C[N:2]1S[CH2:3]1
product: ClC#C[N:2]([S+]=[CH2:3])[BH2-:1]C1COC1
bonds: broken N2–C3; formed B1–N2
barrier: 32.7 ± 0.8 kcal/mol
reaction energy: -20.5 ± 0.8 kcal/mol